Calculated reaction energies (gas phase, electronic energies; closed-shell steps only; ±0.8 kcal/mol)

CO[C@](C)(F)[C@:2](C#[CH:1])([SiH2]O)[OH:3]>>COC(C)(F)[C:2](=C=[CH:1][OH:3])[SiH2]O
broken C2–O3; formed C1–O3
ΔE = -8 kcal/mol

CO[C@](C)(F)[C@@]([SiH2]O)([C:2]#[CH:1])[OH:3]>>CO[C@](C)(F)[C@@]1([SiH2]O)[C:2](=[CH2:1])[O:3]1
broken O3–H4; formed C1–H4, C2–O3
ΔE = +1 kcal/mol